Computed reactions, easiest found (electronic energies, gas phase; products apart; machine-learned potential, ±0.6 kcal/mol)

Reactions of C=CC(C)(F)C(C)(C)O

| product | reaction energy (kcal/mol) | barrier (kcal/mol) | kind |
|---|---|---|---|
| C/C=C(\C)F.CC(C)=O | 10.6 | 48.2 | loss of acetone |
| C=CC1(C)OC1(C)C.F | 24.0 | 57.0 | loss of hydrogen fluoride |
| C=CC(C)(C)C(C)=O.F | 4.7 | 63.0 | loss of hydrogen fluoride |
| C/C=C(\C)F.C=C(C)O | 21.6 | 65.0 |  |
| C[C@@H]1OC(C)(C)[C@]1(C)F | 3.6 | 69.5 |  |
| C=C=C(C)C(C)(C)O.F | 26.9 | 72.8 | loss of hydrogen fluoride |
| C=CC(C)(F)C(=C)C.O | 17.2 | 73.2 | loss of water |
| CC1(F)CCOC1(C)C | -9.6 | 77.3 |  |
| C.C=CC(C)(F)C(C)=O | 9.8 | 91.7 | loss of methane |
| C[C@@H]1C[C@](C)(O)[C@@]1(C)F | -0.9 | 99.8 |  |